Lowest calculated barriers found (gas phase, electronic energies; relative to separate molecules; from a machine-learned potential, ±0.9 kcal/mol)

reaction, barrier, reaction energy (kcal/mol)
C=NCCCCl.S=C=C1SC1S >> SC1S/C1=C/SC/N=C/CCCl  19  -31